Addition: 15 computed examples (gas phase, no zero-point energy; relative to separate molecules; closed-shell steps only; ±3 kJ/mol)

(barrier, reaction energy; kJ/mol)
- CCN1CCS1.O=C=CC(=S)Cl → O=C/C=C(/Cl)SCCN1CCS1: 250, -46
- C=C=C(F)CO.C=N/C=N\CN → C=C[C@@](F)(CO)[C@@H](N=C)/N=C/N: 118, -224
- B/C=C(/C)C=C.O=C1OCC1=S → B[C@@H](C(=C)C=C)[C@]1(O)OCC1=S: 156, +11
- C=CSN=O.C=NC(F)Br → O=NSCCC/N=C(\F)Br: 130, -127
- C#CN(O)C=S.CB(O)C(C)Cl → C#CN(O)CSOB(C)C(C)Cl: 304, +61
- B/C=C(\O)Cl.C1=C2CN=C2C1 → B[C@@H](C(=O)Cl)[C@H]1CC2=NC[C@@H]21: 51, -234
- ClC1=CCC1.OC/C=C/CO → OCC[C@@H](CO)[C@@H]1CC=C1Cl: 139, -105
- C=C(F)CN.SC1=NSS1 → CC(F)(CN)SC1=NSS1: 118, -113
- CCSOC.NC(=S)/N=C/P → COSCCC(P)/N=C(/N)S: 201, -55
- C=C(C)SCC.NN(O)/C=C/O → CCSC(C)(C)C(C=O)N(N)O: 144, -120
- CC1=CSC1C.N/C=N/C[SiH3] → CC1[CH-][S+](N(C=N)C[SiH3])C1C: 195, +139
- C/C=C/C(N)N.C=C=C=CS → C=CC(C(C)=C=CS)C(N)N: 151, -125
- O=C=C/C=N\O.S=C1CN=CS1 → O=C=C[C@@H](N=O)S[C@H]1CN=CS1: 181, +40
- C=C=C=O.C=NCC[SiH3] → C=C=C([O-])[N+](=C)CC[SiH3]: 36, -12
- C/C=N/NC=O.C=C=C1COS1 → C=C[C@@]1([C@H](C)/N=N/C=O)COS1: 143, -84